Computed reactant, transition state and product (gas phase, electronic energies; from a machine-learned potential, ±0.8 kcal/mol)

COP(=O)(CC(O)CCl)OC → COP1(O)(OC)CC(CCl)O1

Start (Å)
C 0.724 -1.206 0.124
C -0.518 -2.061 -0.182
O -1.309 -1.474 -1.195
C -1.309 -2.322 1.088
P 0.331 0.549 0.202
O -1.077 0.832 0.511
O 0.823 1.219 -1.145
C -0.096 1.423 -2.230
O 1.408 1.071 1.225
C 1.488 2.484 1.471
Cl -2.648 -3.456 0.789
H 1.468 -1.338 -0.661
H 1.187 -1.495 1.068
H -0.191 -3.019 -0.585
H -1.740 -0.705 -0.798
H -0.674 -2.774 1.845
H -1.737 -1.398 1.471
H 0.375 2.136 -2.898
H -0.277 0.484 -2.745
H -1.033 1.824 -1.852
H 2.206 2.616 2.271
H 0.516 2.867 1.775
H 1.830 2.993 0.574

Saddle point (Å), 31.9 kcal/mol above the start
C 0.861 -1.219 0.422
C -0.388 -1.953 -0.101
O -1.057 -0.961 -0.830
C -1.194 -2.505 1.064
P 0.328 0.472 0.143
O -1.087 0.830 0.657
O 0.712 1.107 -1.237
C -0.121 1.069 -2.408
O 1.328 1.252 1.085
C 1.227 2.675 1.213
Cl -2.666 -3.325 0.493
H 1.737 -1.400 -0.202
H 1.138 -1.377 1.465
H -0.113 -2.789 -0.752
H -1.522 0.025 0.065
H -0.616 -3.237 1.625
H -1.509 -1.703 1.730
H 0.316 1.787 -3.094
H -0.127 0.070 -2.826
H -1.136 1.359 -2.154
H 1.915 2.963 2.000
H 0.212 2.955 1.487
H 1.510 3.154 0.278

Product (Å), 17.2 kcal/mol from the start
C 0.845 -1.115 0.769
C -0.244 -1.858 0.002
O -1.025 -0.713 -0.332
C -1.017 -2.843 0.838
P 0.134 0.467 0.220
O -1.053 1.304 0.907
O 0.508 1.003 -1.234
C -0.322 0.812 -2.381
O 1.298 1.330 0.955
C 1.348 2.750 0.883
Cl -2.336 -3.600 -0.094
H 1.876 -1.266 0.460
H 0.776 -1.221 1.851
H 0.126 -2.350 -0.902
H -1.889 0.870 0.715
H -0.368 -3.644 1.184
H -1.470 -2.341 1.689
H 0.120 1.417 -3.167
H -0.344 -0.232 -2.676
H -1.339 1.147 -2.187
H 2.212 3.064 1.461
H 0.448 3.190 1.307
H 1.464 3.077 -0.149

Changing bonds at start, saddle and product (Å; atoms numbered as listed): O3–H15 0.97, 1.41, 2.08; O3–P5 2.96, 2.22, 1.74; O6–H15 2.13, 1.09, 0.96